Loss of ammonia: 6 computed examples (gas phase, no zero-point energy; products apart; closed-shell steps only; machine-learned potential, ±3 kJ/mol)

(reaction energy, barrier; kJ/mol)
NC1(N=C=S)CCC1 → N.S=C=NC1=CCC1: +87, 320
CON[C@H]1CO[C@H](N)C1 → CONC1C=COC1.N: +80, 297
CC(C)(F)[C@H](S)[C@](C)(N)CS → C/C(=C/S)C(S)C(C)(C)F.N: +45, 296
CCC(N)/C=C(\C)CO → C/C=C/C=C(\C)CO.N: +39, 316
C=C(C)N(N)C(C)N → C=CN(N)C(=C)C.N: +71, 331
COCSC1=CN[C@H](C)[C@@H]1N → COCSC1=CC(C)N=C1.N: +34, 198